Isomers, calculated energies in kJ/mol (gas phase, no zero-point energy; best shapes found; from a machine-learned potential, ±2 kJ/mol)

| isomer | energy |
|---|---|
| C/N=C(\CN)C(C)=O | 0 |
| C/N=C(/CN)C(C)=O | 12 |
| C=N/C(NC)=C(/C)O | 41 |
| CNC1(C(C)=O)CN1 | 47 |
| C=[NH+]/C(NC)=C(/C)[O-] | 81 |
| CN[C@@]12CN1[C@]2(C)O | 161 |